Calculated start, saddle point and product (gas phase, electronic energies; ±1.5 kJ/mol)

NCOCO → C=O.C=O.N

12
reactant, positions in Å
C -0.5 -1.0 0.9
O -0.0 -1.0 -0.4
C 0.8 0.0 -0.7
O -1.5 -0.2 1.1
N 0.1 1.3 -0.6
H -0.8 -2.0 1.1
H 0.4 -0.8 1.6
H 1.7 0.1 -0.0
H 1.2 -0.2 -1.7
H -1.2 0.7 0.9
H -0.5 1.5 -1.4
H 0.8 2.1 -0.6

12
transition state, 140 kJ/mol above the reactant
C -0.6 -1.1 1.3
O 0.4 -1.1 -0.6
C 1.0 0.1 -0.6
O -0.8 0.0 1.6
N -0.2 1.2 -0.8
H -1.3 -1.7 0.7
H 0.2 -1.7 1.7
H 1.4 0.4 0.4
H 1.7 0.3 -1.4
H -0.8 1.0 0.1
H -0.7 0.9 -1.6
H 0.1 2.2 -0.8

12
product, +91 kJ/mol relative to the reactant
C -0.6 -1.2 1.5
O 1.0 -1.5 -0.6
C 1.5 -0.4 -0.6
O -0.6 -0.1 1.7
N -0.5 1.7 -0.9
H -1.3 -1.7 0.8
H 0.0 -2.0 2.0
H 1.5 0.2 0.3
H 2.0 -0.0 -1.5
H -0.8 1.3 -0.0
H -1.1 1.4 -1.6
H -0.5 2.7 -0.8

Bond lengths, start to saddle to product (Å; atoms in order): C1–O2 1.41, 2.10, 2.67; C3–N5 1.46, 1.67, 2.87; O4–H10 0.97, 1.80, 2.24; N5–H10 2.11, 1.03, 1.01